Computed reactions, easiest found (gas phase, electronic energies; products apart; closed-shell steps only)

Reactions of CC(=N)C/C(C)=C/[SiH2]O

| product | barrier (kJ/mol) | reaction energy (kJ/mol) |
|---|---|---|
| CC1(C[SiH2]O)CC(=N)C1 | 287 ± 9 | 24 ± 3 |
| C=C1C[C@@H](C)[C@H]([SiH2]O)N1 | 293 ± 9 | -14 ± 3 |
| CC(=N)C[C@@H](C)[C@H]1O[SiH2]1 | 322 ± 3 | 134 ± 3 |
| CC1=N[C@@H]([SiH2]O)[C@H](C)C1 | 371 ± 3 | -60 ± 3 |
| CC#N.CC(C)=C[SiH2]O | 403 ± 3 | 19 ± 3 |
| C.C/C(=C\[SiH2]O)CC#N | 418 ± 3 | 17 ± 3 |

Reactions of C[BH-]1C[NH+]=C(C)O1

| product | barrier (kJ/mol) | reaction energy (kJ/mol) |
|---|---|---|
| CB1CNC(C)O1 | 171 ± 2 | -51 ± 2 |
| CCBOC(C)=N | 223 ± 2 | -1 ± 2 |
| CC1(C)NCBO1 | 240 ± 2 | -19 ± 2 |
| CB1C[NH2+][C-](C)O1 | 289 ± 2 | 194 ± 2 |
| C[BH-]1C=[NH+]C(C)O1 | 365 ± 2 | 85 ± 2 |
| C[BH-]1CN=C(C)[OH+]1 | 409 ± 2 | 130 ± 2 |

Reactions of C[C@]12CC[C@@]1(N=S)CC2

| product | barrier (kJ/mol) | reaction energy (kJ/mol) |
|---|---|---|
| C=C1CCC(=NS)CC1 | 33 ± 9 | -183 ± 9 |